Calculated reactions, lowest barriers found (gas phase, no zero-point energy; reactants and products apart; ±0.6 kcal/mol)

# BO.O/C=C/c1ccncc1
* OBC(CO)c1ccncc1, barrier 19.3 kcal/mol, reaction energy -26.4 kcal/mol  (addition)
* OBN1C=CC(/C=C/O)C=C1, barrier 40.6 kcal/mol, reaction energy -25.4 kcal/mol  (addition)
* C=Cc1ccncc1.OBO, barrier 41.0 kcal/mol, reaction energy -47.2 kcal/mol
* OBC1C=C(/C=C/O)CC=N1, barrier 44.0 kcal/mol, reaction energy -1.1 kcal/mol  (addition)
* OBC(O)/C=C1/C=CN=CC1, barrier 44.5 kcal/mol, reaction energy 1.2 kcal/mol  (addition)
* BOC(O)Cc1ccncc1, barrier 47.9 kcal/mol, reaction energy -16.8 kcal/mol  (addition)
* BOC1CC(/C=C/O)=CC=N1, barrier 63.5 kcal/mol, reaction energy 11.8 kcal/mol  (addition)

* * *

# BO.CO/C=C/O
* COCC(O)BO, barrier 14.0 kcal/mol, reaction energy -35.8 kcal/mol  (addition)
* BO/C=C/OC.O, barrier 14.3 kcal/mol, reaction energy -2.0 kcal/mol
* COC(BO)CO, barrier 17.2 kcal/mol, reaction energy -32.4 kcal/mol  (addition)
* CO[C@H]1[OH+][BH2-][C@@H]1O, barrier 22.9 kcal/mol, reaction energy 14.5 kcal/mol  ([2+2] cycloaddition)
* CO/C=C/OBO.[H][H], barrier 23.8 kcal/mol, reaction energy -27.9 kcal/mol
* BOC(CO)OC, barrier 42.2 kcal/mol, reaction energy -21.4 kcal/mol  (addition)
* BOC(O)COC, barrier 48.5 kcal/mol, reaction energy -20.8 kcal/mol  (addition)

* * *

# BO.C/C=C/O
* CC(BO)CO, barrier 10.5 kcal/mol, reaction energy -29.1 kcal/mol  (addition)
* CCC(O)BO, barrier 15.1 kcal/mol, reaction energy -30.8 kcal/mol  (addition)
* C/C=C/OBO.[H][H], barrier 26.1 kcal/mol, reaction energy -28.1 kcal/mol
* C/C=C(/O)BO.[H][H], barrier 41.5 kcal/mol, reaction energy -2.8 kcal/mol
* OBC/C=C/O.[H][H], barrier 43.3 kcal/mol, reaction energy 3.1 kcal/mol
* C=CC.OBO, barrier 46.8 kcal/mol, reaction energy -48.1 kcal/mol

* * *

# BO.CC#C/C=C/O
* C/C=C(BO)\C=C\O, barrier 14.2 kcal/mol, reaction energy -46.9 kcal/mol  (addition)
* CC#CCC(O)BO, barrier 23.1 kcal/mol, reaction energy -28.7 kcal/mol  (addition)
* CC(BO)=C=CCO, barrier 33.5 kcal/mol, reaction energy -30.9 kcal/mol  (addition)
* CC=C=CC(O)BO, barrier 42.9 kcal/mol, reaction energy -27.3 kcal/mol  (addition)
* BOC(O)CC#CC, barrier 47.1 kcal/mol, reaction energy -16.8 kcal/mol  (addition)
* BO.CC=C=CC=O, barrier 49.7 kcal/mol, reaction energy -7.0 kcal/mol

* * *

# BO.CP(C)/C=C/O
* CP(C)C(BO)CO, barrier 16.3 kcal/mol, reaction energy -27.5 kcal/mol  (addition)
* CP(C)/C=C/OBO.[H][H], barrier 27.2 kcal/mol, reaction energy -27.0 kcal/mol
* BOC(CO)P(C)C, barrier 61.5 kcal/mol, reaction energy -7.2 kcal/mol  (addition)
* BOP(C)/C=C/O.C, barrier 71.8 kcal/mol, reaction energy -8.2 kcal/mol

* * *

# BO.CC(C)/C=C/O
* CC(C)C(BO)CO, barrier 12.3 kcal/mol, reaction energy -30.1 kcal/mol  (addition)
* CC(C)/C=C/OBO.[H][H], barrier 25.0 kcal/mol, reaction energy -28.1 kcal/mol
* BOC(O)CC(C)C, barrier 44.5 kcal/mol, reaction energy -18.0 kcal/mol  (addition)
* CC(/C=C/O)CBO.[H][H], barrier 44.8 kcal/mol, reaction energy 3.2 kcal/mol

* * *

# BO.O/C=C\C1CO1
* OB[C@H](CO)[C@@H]1CO1, barrier 15.0 kcal/mol, reaction energy -24.8 kcal/mol  (addition)
* O=C/C=C\C[OH+][BH2-]O, barrier 15.3 kcal/mol, reaction energy -22.0 kcal/mol
* OBO/C=C\C1CO1.[H][H], barrier 31.6 kcal/mol, reaction energy -24.1 kcal/mol
* BO[C@H](O)C[C@@H]1CO1, barrier 43.6 kcal/mol, reaction energy -16.5 kcal/mol  (addition)
* COC(BO)/C=C\O, barrier 51.0 kcal/mol, reaction energy -28.2 kcal/mol

* * *

# NO.O/C=C/Cl
* O/C=C/Cl.[NH3+][O-], barrier 13.1 kcal/mol, reaction energy 24.5 kcal/mol
* NOC(O)CCl, barrier 46.6 kcal/mol, reaction energy -25.7 kcal/mol  (addition)
* NOC(Cl)CO, barrier 61.3 kcal/mol, reaction energy -20.3 kcal/mol  (addition)